Computed reactions, easiest found (gas phase, electronic energies; products in contact)

reactant: O=C/C=C/C=[OH+]
product: OC=C=CC=[OH+]
barrier: 124 ± 1 kJ/mol
reaction energy: 57 ± 1 kJ/mol

reactant: O=C/C=C/C=[OH+]
product: [O+]#CC/C=C/O
barrier: 131 ± 1 kJ/mol
reaction energy: -35 ± 1 kJ/mol

reactant: O=C/C=C/C=[OH+]
product: O=CC1C=C[OH+]1
barrier: 216 ± 1 kJ/mol
reaction energy: 118 ± 1 kJ/mol

reactant: O=C/C=C/C=[OH+]
product: OC1C=CC=[O+]1
barrier: 235 ± 8 kJ/mol
reaction energy: -66 ± 1 kJ/mol

reactant: O=C/C=C/C=[OH+]
product: C=CC=[OH+].[C-]#[O+]
barrier: 287 ± 1 kJ/mol
reaction energy: -33 ± 1 kJ/mol

---

reactant: [OH+]=C/C=C/CCl
product: ClCC1C=C[OH+]1
barrier: 181 ± 2 kJ/mol
reaction energy: 138 ± 2 kJ/mol

reactant: [OH+]=C/C=C/CCl
product: C=C=CC=[OH+].Cl
barrier: 327 ± 2 kJ/mol
reaction energy: 98 ± 2 kJ/mol